Loss of hydrogen sulfide, calculated (gas phase, no zero-point energy; products apart; closed-shell steps only)

barrier, reaction energy in kcal/mol
- O=C(Br)[C@@H]1CON[C@H]1S → O=C(Br)C1C=NOC1.S: 50.3 ± 0.7, 7.2 ± 0.6
- CC(S)(Cl)CS → C=C(Cl)CS.S: 72.3 ± 2.0, 22.6 ± 0.4
- CC(=O)CC(C)(F)S → C=C(F)CC(C)=O.S: 71.0 ± 0.6, 23.0 ± 0.6
- CC(S)=C=CCN → CC#C/C=C/N.S: 61.6 ± 0.5, 12.2 ± 0.5
- CC(N)(S)CC(=O)C#N → C=C(N)CC(=O)C#N.S: 51.2 ± 0.7, 19.5 ± 0.6
- CCC/C(C)=C/CS → C=C/C(C)=C\CC.S: 64.1 ± 0.7, 17.7 ± 0.6